Loss of formaldehyde: 6 computed examples (gas phase, no zero-point energy; products apart; closed-shell steps only; ±3 kJ/mol)

reaction energy, barrier in kJ/mol
C#CC(F)(CCO)SC → C#CC(C)(F)SC.C=O: 77, 407
CC#CC(S)(CC)CO → C=O.CC=C=C(S)CC: 88, 199
C/N=C(\C)S/N=C(\C)CO → C/C=N\S/C(C)=N/C.C=O: 94, 411
CC1=C(Cl)C(C=O)CN1 → C=O.CC1=NCC=C1Cl: 78, 274
OCCCN1C=NNC1 → C=O.CCN1C=NNC1: 80, 397
C=C(OCCl)N(C)CC → C=C(Cl)N(C)CC.C=O: 62, 188